Calculated reactions, lowest barriers found (gas phase, no zero-point energy; relative to separate molecules)

**C1OC2=NNC1O2**
  [O-]C1=N[NH+]=CCO1   barrier 71 ± 9 kJ/mol, ΔE -302 ± 2 kJ/mol
  [NH-][N+]#COCC=O   barrier 74 ± 2 kJ/mol, ΔE -88 ± 2 kJ/mol
  C1=[NH+][N-]C2(CO2)O1   barrier 106 ± 2 kJ/mol, ΔE -143 ± 3 kJ/mol

**B[C@@]1(C(=S)Cl)C=N[C@H]1N=C**
  C#[N+][BH2-]C1(C(=S)Cl)C=NC1   barrier 212 ± 3 kJ/mol, ΔE -67 ± 3 kJ/mol
  B[C@]12C(N=C)=N[C@H]1S[C@@H]2Cl   barrier 255 ± 3 kJ/mol, ΔE -4 ± 3 kJ/mol
  C=[NH+][C@]12[BH2-][C@@]1(C(=S)Cl)C=N2   barrier 285 ± 3 kJ/mol, ΔE 32 ± 3 kJ/mol

**C#COCN.N=C=NCN**
  C=NC(=N)/C(=C\N)OCN   barrier 170 ± 3 kJ/mol, ΔE -177 ± 3 kJ/mol
  C=C(OCN)C(=N)/N=C/N   barrier 177 ± 3 kJ/mol, ΔE -229 ± 3 kJ/mol